Calculated reactions (electronic energies, gas phase; closed-shell steps only; ±0.6 kcal/mol)

O=C1CC(O)(Cl)NO1
- Cl.O=C1CC(=O)ON1: barrier 19.6 kcal/mol  (loss of hydrogen chloride)
- C=C=O.O=C(Cl)NO: barrier 59.5 kcal/mol  (loss of ketene)
- O.O=C1CC(Cl)=NO1: barrier 60.7 kcal/mol  (loss of water)
- O.O=c1cc(Cl)[nH]o1: barrier 67.0 kcal/mol  (loss of water)


C=C=CCC(C)(C)F
- C=C=CC=C(C)C.F: barrier 58.3 kcal/mol  (loss of hydrogen fluoride)
- C=C=CCC(=C)C.F: barrier 58.8 kcal/mol  (loss of hydrogen fluoride)
- C=C(C)F.C=CC=C: barrier 63.3 kcal/mol  (loss of butadiene)
- C[C@@]1(F)C[C@@H]2C[C@@H]2C1: barrier 85.0 kcal/mol